Addition, calculated barrier and reaction energy (gas phase, electronic energies; relative to separate molecules; closed-shell steps only; ±4 kJ/mol)

barrier, reaction energy in kJ/mol
CCP(C)C=N.NC(N)=C(O)O | CCP(C=N)CC(O)(O)[C-](N)[NH3+] | 300 | +131
FC1(C=S)C=C1.OCOC(O)=S | O=C(OCO)S[C@@H]1C[C@@]1(F)C=S | 80 | -202
C#CC(S)PO.FC1=CPC1 | OPC(S)=C=C[C@@H]1PC[C@H]1F | 160 | -126
CCONC#N.Cc1cccp1C | CCON=C=NC1(C)CC=CP1C | 145 | -21
CCONC#N.Cc1cccp1C | CCON(C#N)C1CC=C(C)P1C | 272 | -62
N/C(F)=C\C=S.N/C=C(\F)CO | N=C(F)[C@@H](C=S)[C@@H](N)[C@H](F)CO | 119 | -58
C#CC(S)PO.FC1=CPC1 | OP[C@@H](S)/C=C/[C@]1(F)C=PC1 | 95 | -162
CC1=NCC=C1.OC1C/C1=C/Cl | CC1=NCC[C@@H]1[C@H](Cl)C1=C[C@@H]1O | 178 | -50
C=C(C)C(O)=S.N/N=C(/N)C=O | CC(C)(C(O)=S)C(N)(C=O)N=N | 101 | -42
C[SiH2]C(O)O.N#CC([SiH3])Br | C[SiH2]C(O)(O)C(=N)C([SiH3])Br | 376 | -69